Isomers, calculated energies in kcal/mol (electronic energies, gas phase; best shapes found; from a machine-learned potential, ±0.7 kcal/mol)

CC1OC=CC1(F)F  0.0
C[C@@H]1O[C@H](F)C=C1F  5.5
C=CC(F)(F)CC=O  7.3
C[C@@H]1[C@@H](C=O)C1(F)F  18.0
C[C@@H]1[C@H](C=O)C1(F)F  19.3

CCC(CC(C)=O)OCBr  0.0
CCC(CCC=O)OCBr  6.6
CC[C@@H](C[C@@H]1CO1)OCBr  29.0

C=C(C)[C@@H]1CN[C@H](C)[C@@H]1F  0.0
C=NC(C)C/C(C)=C/CF  14.2
C=C(C)C(CF)C/N=C\C  14.3

CC1(O[SiH](N)N)CCC=NC1  0.0
C[C@@]1([Si@@H](O)NN)CCC=NC1  49.9
C[C@@]12CC[C@@H](NC1)N(N)[SiH2]O2  56.4
CC1(O[SiH2]NN)CCC=NC1  60.3
C=NCC/C=C(\C)O[SiH2]NN  85.9
C=C/N=C\C(C)(C)O[SiH2]NN  87.1
C/N=C\[C@@H]1C[C@]1(C)O[SiH2]NN  92.9
CC12CC[CH-][NH+](C1)[SiH](NN)O2  94.6

CC(C)=C/C=C(/Cl)CN  0.0
CC1(C)[C@@H]2C[C@@]1(Cl)CN2  5.2
CC1(C)C=CC1(Cl)CN  10.8

CC1(Cl)CC(F)=C(CN)C1  0.0
NCC1=C(F)CC(CCl)C1  2.8
C[C@@]1(Cl)C[C@]2(CN)[C@H]1[C@@H]2F  29.5

CC(=S)C(=O)C(C)C#CN  0.0
CC=C=C(N)SC(C)=C=O  1.4
CC=C=C1NC2(O)[C-](C)[S+]12  54.2

CC#CCC(C)(N)S  0.0
CC#CC(C)(N)CS  0.9
C/C=C1/NC1(C)CS  8.5
C[C@@H]1SC[C@@]2(C)[NH2+][C-]12  24.7

CC(=C=N)C(=O)O  0.0
Cc1cnoc1O  21.6
CC(=C=O)/C=N\O  42.6

CCC1=C(CS)CSN=C1C  0.0
CCC1=C(C)NSC=C1CS  8.3
CCC1=C(C)NSCC12CS2  8.4
C=C1C[S+](S)[N-]C(C)=C1CC  24.1